Isomers by computed energy, kcal/mol (gas phase, electronic energies; best shapes found; machine-learned potential, ±0.6 kcal/mol)

ClCC1CC=COC1  0.0
ClC1CC=COCC1  3.2
CC(/C=C\C=O)CCl  3.8
C=C(CCl)CCC=O  4.8
C=C(CCl)C/C=C\O  11.7

CC(=O)CSC(=O)O  0.0
O=C(O)CC(=O)CS  2.6
C=C(O)CSC(=O)O  8.8
O=C(C=C(O)O)CS  9.9
O=C1CSC(O)(O)C1  10.2